Calculated barriers (gas phase, electronic energies; machine-learned potential, ±0.6 kcal/mol)

**COC(N)=C=NC(C)=N**
  COC(=N)/C=N\C(C)=N   activation energy 43.3 kcal/mol  ([1,3] hydrogen shift)
  CC#N.COC(N)=C=N   activation energy 56.8 kcal/mol
  CC(=N)N=C=C=N.CO   activation energy 62.2 kcal/mol  (loss of methanol)